Lowest calculated barriers found (gas phase, electronic energies; relative to separate molecules; ±0.04 eV)

product, reaction energy, barrier (eV)

From C=C1C(=O)C1C.NC=C=NON1NO1
CC1C(O)=C1C/C(C=N)=N/ON1NO1	-1.65	0.19